Computed reactions, easiest found (gas phase, electronic energies; reactants and products apart; closed-shell steps only; ±0.8 kcal/mol)

**C#[N+][O-].C=CC(=O)CCl**

| product | barrier (kcal/mol) | reaction energy (kcal/mol) | kind |
|---|---|---|---|
| O=C(CCl)C1C=NOC1 | 10.8 | -41.3 | [3+2] cycloaddition |
| C=CC1(CCl)OC=NO1 | 13.6 | -33.4 | [3+2] cycloaddition |

* * *

**C=C(O)SOC.Nc1nnoc1CBr**

| product | barrier (kcal/mol) | reaction energy (kcal/mol) | kind |
|---|---|---|---|
| COSC(=O)C[C@@]1(N)N=NO[C@@H]1CBr | 28.9 | -24.1 | addition |
| COS[C@@]1(O)CN2N=C(N)[C@]1(CBr)O2 | 33.9 | -1.7 | [4+2] cycloaddition |
| COS[C@@](C)(O)[C@@]1(CBr)ON=NC1=N | 34.5 | -11.0 | addition |
| COS/C(O)=C/C1(CBr)ONN=C1N | 50.6 | -0.1 | addition |

* * *

**O=C(/C=C\Cl)CC(F)F**

| product | barrier (kcal/mol) | reaction energy (kcal/mol) | kind |
|---|---|---|---|
| OC(/C=C\Cl)=C\C(F)F | 65.5 | 5.9 | [1,3] hydrogen shift |
| C=C(F)F.O=C=CCCl | 71.9 | 30.4 |  |